Lowest calculated barriers found (gas phase, electronic energies; reactants and products apart)

# CCC(CN)(NCS)C(N)=O

| product | barrier (kcal/mol) | reaction energy (kcal/mol) | kind |
|---|---|---|---|
| CCC(CN)([NH2+]C[S-])C(N)=O | 27.8 ± 0.8 | +13.0 ± 0.8 | [1,3] hydrogen shift |
| CCC(CN)(NCS)C(=N)O | 46.7 ± 0.8 | +14.3 ± 0.8 | [1,3] hydrogen shift |
| CC/C(CN)=[NH+]\C[S-].NC=O | 54.2 ± 0.8 | +41.3 ± 0.8 |  |
| C=N.CC/C(NCS)=C(/N)O | 55.1 ± 0.8 | +46.1 ± 0.8 |  |

---

# C=C=C/C=C/C.CC(CN)N=S

| product | barrier (kcal/mol) | reaction energy (kcal/mol) | kind |
|---|---|---|---|
| C=C1C=C[C@H](C)SN1[C@@H](C)CN | 2.5 ± 2.2 | -61.0 ± 2.2 | [4+2] cycloaddition |